Computed barriers for different R in [R]C=O with 1,3-butadiene (addition) (electronic energies, gas phase; relative to separate molecules; lowest routes found; ±0.5 kcal/mol)

R = methoxymethyl: C=CC=C.COCC=O → C/C=C\CC(=O)COC

barrier, kcal/mol
C=CC=C.O=CC(=O)O → C/C=C\CC(=O)C(=O)O: 37
C=CC=C.O=CC=O → C/C=C\CC(=O)C=O: 37
C=CC=C.COCC=O → C/C=C\CC(=O)COC: 38
C=CC=C.O=CF → C/C=C\CC(=O)F: 38
C#CCC=O.C=CC=C → C#CCC(=O)C/C=C\C: 38
C=CC=C.CC=O → C/C=C\CC(C)=O: 38